Addition, calculated reaction energy and barrier (gas phase, electronic energies; relative to separate molecules; closed-shell steps only)

(reaction energy, barrier; kcal/mol)
CC(=O)O.CS(=O)CN | [CH2-][S+](CN)OC(C)(O)O | +30 ± 1 | 45 ± 1
CC(C)/C=C\C=O.O=CO | CC(C)CC(C=O)OC=O | -11 ± 1 | 45 ± 1
C=CC=C.CCN | C/C=C\CCCN | -20 ± 1 | 57 ± 2
CC(=O)/C=C\C=O.[N-]=[N+]=N | CC(=O)C(CC=O)N=[N+]=[N-] | -19 ± 1 | 31 ± 1
C=CO.O=C/C=C\c1ccc(F)cc1 | O=CCC(C=O)Cc1ccc(F)cc1 | -30 ± 1 | 31 ± 1
CN.NC(=O)/C=C\C=O | CNC(O)/C=C\C(N)=O | -16 ± 1 | 22 ± 1
C=C/N=C(/C)F.CC1C=NC=N1 | CC1=N[C@@H]([C@H](C)/N=C(/C)F)N=C1 | -30 ± 1 | 25 ± 1
C#N.NCc1ccncc1 | N=CNCc1ccncc1 | -17 ± 1 | 51 ± 1
Br.O=C/C=C/c1ccncc1 | O=CC(Br)Cc1ccncc1 | -14 ± 1 | 43 ± 1
CC(=N)C(C)=N.CC(Br)CCP | C/C(N)=C(\C)NPCCC(C)Br | -20 ± 1 | 34 ± 2
C#CC/C=C/C=O.C=P | O=C/C=C/C=C=CCP | -32 ± 1 | 18 ± 1
C=P(C)(C)C.CN | CNP(C)(C)(C)C | -9 ± 1 | 23 ± 1
C#[N+][O-].O=C/C=C\c1ccncc1 | C=NO/C(=C/C=O)c1ccncc1 | -28 ± 1 | 46 ± 2
CN(C)/C=C/C=O.[N-]=[N+]=N | CN(C)/C=C/C(O)N=[N+]=[N-] | -5 ± 1 | 17 ± 1
C1=CCC=C1.N/C=C/C=O | N/C=C/C(O)C1C=CC=C1 | -7 ± 1 | 28 ± 1